Calculated relative energies of isomers, kcal/mol (gas phase, no zero-point energy; best shapes found)

C[C@@]12COC(=S)[C@@H]1C2  0.0
CC1=CC(=S)COC1  0.5 ± 0.6
CC1(C=C=S)COC1  32.8 ± 0.6
COCC(C)=C=C=S  39.1 ± 0.6
S=CC1CC12COC2  40.4 ± 0.6
C[C@@]12CO[C@@H]1[C@@H]2C=S  41.4 ± 0.6
CC1(C#CS)COC1  45.7 ± 0.6

C=C1CCCC1(O)CO  0.0
C=C(CCC)C(=O)CO  1.6 ± 0.4
C=C1CC[C@@H](O)[C@H]1CO  2.2 ± 0.4
O[C@@]12CCC[C@H]1COC2  2.5 ± 0.4
C=CCCCC(=O)CO  5.0 ± 0.4

COC(CN)N1NCC1=O  0.0
CO/C(CN)=N/NCC=O  0.8 ± 0.7
COC(CN)NNC=C=O  25.4 ± 0.7
COC(CN)N1NC=C1O  31.3 ± 0.7

C=[N+]1C(CC)=C([O-])C1N  0.0
CC(C#CO)C/N=C/N  10.3 ± 0.6
C=NC(N)C(O)=C=CC  11.2 ± 0.6

CC1=NNc2ccccc2O1  0.0
C=C(N=N)Oc1ccccc1  32.9 ± 0.8
CC(=[N+]=[N-])Oc1ccccc1  34.4 ± 0.8

CC(=N)C1CCOP1C  0.0
C=C(N)C1CCOP1C  4.0 ± 0.6
C=POCC/C=C(/C)N  21.2 ± 0.6
CPOCCC1CC1=N  48.1 ± 0.6
[CH-]=C([NH3+])C1CCOP1C  72.4 ± 0.6

BC(C(=O)O)C(C)C  0.0
BCC(=O)OC(C)C  3.5 ± 0.6
B/C=C(\O)OC(C)C  13.2 ± 0.6
BCC1(O)OC1(C)C  32.4 ± 0.6

C#C/C=C(\S)CSC  0.0
C#CCC(=S)CSC  2.5 ± 0.6
C#CC/C(S)=C\SC  5.1 ± 0.6
CSCC1C=C=CS1  30.0 ± 2.1

CC(=O)C1(C)C=CC=[N+]1[S-]  0.0
Cc1cccnsoc1C  20.2 ± 2.1
CC(=O)/C(C)=C\C=C\N=S  26.3 ± 2.1
CC(=O)[C@@]1(C)C=C[C@H]1N=S  43.7 ± 2.1

CC1=C(C)N=NC1  0.0
C=C1CNN=C1C  1.5 ± 0.5
C=C(C)C(C)=[N+]=[N-]  14.3 ± 0.5
C=C(C)C(=C)N=N  24.9 ± 0.5